Computed reactions, easiest found (electronic energies, gas phase; reactants and products apart; closed-shell steps only)

Start: CCBS/C(N)=C(\C)CO

| product | barrier (kJ/mol) | reaction energy (kJ/mol) |
|---|---|---|
| C=C(C)C(=N)SBCC.O | 153 ± 3 | 21 ± 3 |

Start: OC1C=C=NCS1

| product | barrier (kJ/mol) | reaction energy (kJ/mol) |
|---|---|---|
| C=S.N#C/C=C/O | 44 ± 2 | -55 ± 2 |
| C#CN=C.OC=S | 138 ± 2 | 70 ± 2 |
| C=C=NCSC=O | 197 ± 2 | -91 ± 2 |

Start: C/C(S)=C(/N)C(C)CO

| product | barrier (kJ/mol) | reaction energy (kJ/mol) |
|---|---|---|
| C[C@@H](CO)C(=[NH2+])[C@H](C)[S-] | 167 ± 3 | 71 ± 3 |
| C/C=C(/N)C(C)S.C=O | 169 ± 3 | 103 ± 3 |
| CC(=S)C(=N)C(C)CO.[H][H] | 285 ± 3 | 135 ± 3 |
| C=C(C)/C(N)=C(\C)S.O | 309 ± 3 | 46 ± 3 |
| C/C(S)=C(/[NH3+])[C-](C)CO | 310 ± 3 | 225 ± 3 |
| C=C=C(N)C(C)CO.S | 343 ± 3 | 154 ± 3 |
| C[C@H]1CO[C@](C)(S)[C@H]1N | 343 ± 3 | -18 ± 3 |
| C=O.CC/C(N)=C(\C)S | 393 ± 3 | 86 ± 3 |
| C.CC(CO)C(N)=C=S | 437 ± 3 | 117 ± 3 |

Start: C=C1[SiH2][C@H](C)[C@H](CC=S)C1=C

| product | barrier (kJ/mol) | reaction energy (kJ/mol) |
|---|---|---|
| C=CSCC1=CC(C)[SiH2]C1=C | 121 ± 3 | -12 ± 3 |
| C=C1C2=[SiH][C@H](C)[C@@H]1CCSC2 | 150 ± 3 | 62 ± 3 |
| C=C[SiH2]C(=C)/C(C)=C/CC=S | 248 ± 3 | 55 ± 3 |

Start: C/C=C/NCBr.N=CC=O

| product | barrier (kJ/mol) | reaction energy (kJ/mol) |
|---|---|---|
| C[C@H](/C=N/CBr)[C@H](O)C=N | 64 ± 3 | -78 ± 3 |
| C/C=C/N(CBr)C(O)C=N | 141 ± 3 | -72 ± 3 |
| CC(CNCBr)OC=C=N | 234 ± 3 | 34 ± 3 |

Start: NC1=NN1.NNN=O

| product | barrier (kJ/mol) | reaction energy (kJ/mol) |
|---|---|---|
| N/N=N/O.N=C1NN1 | 38 ± 2 | -26 ± 2 |
| NC1=NN1N=O.NN | 141 ± 3 | 54 ± 2 |
| NC1(NNN=O)NN1 | 162 ± 3 | -115 ± 2 |

Start: C=CCN(S)C(C)(C)F

| product | barrier (kJ/mol) | reaction energy (kJ/mol) |
|---|---|---|
| CC(C)(F)N1CCCS1 | 232 ± 9 | -81 ± 3 |
| C=C(C)F.C=CCNS | 328 ± 3 | 108 ± 3 |

Start: CC1(C)SCCOC1F

| product | barrier (kJ/mol) | reaction energy (kJ/mol) |
|---|---|---|
| CC(C)(F)C1OCCS1 | 271 ± 3 | 15 ± 3 |
| C=C(C)C(F)OCCS | 316 ± 9 | 85 ± 3 |
| CC(C)(C([O-])F)[S+]1CC1 | 319 ± 3 | 242 ± 3 |
| C=CSC(C)(C)C(O)F | 324 ± 3 | 36 ± 3 |
| C[C@H]1O[C@H](F)C(C)(C)S1 | 386 ± 3 | -14 ± 3 |
| CC(C)(CF)SCC=O | 413 ± 9 | 46 ± 3 |
| C[C@H]1CSCCO[C@H]1F | 415 ± 3 | 19 ± 3 |
| C[C@H](F)[C@@]1(C)OCCS1 | 461 ± 3 | 19 ± 3 |